Computed reactions and their energies (gas phase, electronic energies; ±0.02 eV)

ClC1=[N:3]C[CH:2]([NH2:1])[O:4]1 → ClC([NH:3]C[CH:2]=[NH:1])=[O:4] (rearrangement): broken N1-H5, C2-O4; formed N3-H5; reaction energy -0.42 eV

N[CH:1]1C[N:2]=C(Cl)[O:3]1 → N[CH:1]1C[N:2]1C(Cl)=[O:3] ([1,3] shift of a group): broken C1-O3; formed C1-N2; reaction energy 0.54 eV